Isomers by computed energy, kcal/mol (electronic energies, gas phase; best shapes found; from a machine-learned potential, ±0.8 kcal/mol)

COC(=O)C(Cl)Cc1cccs1 < CO/C(O)=C(\Cl)Cc1cccs1 < COC(=O)[C@]1(Cl)C[C@@]12C=CCS2
0.0, 28.4, 29.4